Calculated reactions (electronic energies, gas phase)

C=C=C(SC(=C)C)C(C)CC

| product | barrier (kcal/mol) | kind |
|---|---|---|
| CCC(C)C#CCCC(C)=S | 25.5 ± 0.8 | [3,3] sigmatropic shift |
| C=C(C)SC#CC.C=CCC | 65.2 ± 0.8 |  |
| C#CC(=S)C(C)CC.C=CC | 72.4 ± 0.8 | loss of propene |
| C#CC.C=C=C(S)C(C)CC | 85.8 ± 0.8 |  |

OP(CCl)C1=CC1

| product | barrier (kcal/mol) | kind |
|---|---|---|
| C=CC#P(O)CCl | 30.9 ± 0.5 | ring opening |
| ClCP1OC12CC2 | 64.8 ± 0.5 |  |
| CCl.OP=C1C=C1 | 70.2 ± 2.1 | loss of chloromethane |
| CCl.O=PC1=CC1 | 75.4 ± 0.5 | loss of chloromethane |